Computed reactions and their energies (gas phase, electronic energies; products apart; closed-shell steps only; from a machine-learned potential, ±1.8 kJ/mol)

# CC(O)CF
1. CC(C)=O.F; energy change -13 kJ/mol
2. C=C(C)O.F; energy change 33 kJ/mol
3. CC1CO1.F; energy change 108 kJ/mol
4. C=CCF.O; energy change 73 kJ/mol
5. C/C=C\F.O; energy change 60 kJ/mol
6. C/C=C/F.O; energy change 63 kJ/mol
7. CC=O.CF; energy change 73 kJ/mol
8. CC(=O)CF.[H][H]; energy change 102 kJ/mol
9. C.O=CCF; energy change 69 kJ/mol

---

# CCC(O)CC(F)(F)F
1. CC/C=C/C(F)(F)F.O; energy change 66 kJ/mol
2. CC/C=C\C(F)(F)F.O; energy change 75 kJ/mol
3. C/C=C/CC(F)(F)F.O; energy change 54 kJ/mol
4. C/C=C\CC(F)(F)F.O; energy change 59 kJ/mol
5. CCC(O)C=C(F)F.F; energy change 138 kJ/mol
6. CC(F)(F)F.CCC=O; energy change 50 kJ/mol
7. CC.O=CCC(F)(F)F; energy change 74 kJ/mol
8. CCCC(O)C(F)(F)F; energy change 12 kJ/mol
9. CCC(O)C(F)(F)CF; energy change 67 kJ/mol

---

# C#CC(O)CCl
1. C#CCC=O.Cl; energy change 30 kJ/mol
2. C#CC(=C)O.Cl; energy change 51 kJ/mol
3. C#CC(Cl)CO; energy change 2 kJ/mol
4. C#CC1CO1.Cl; energy change 129 kJ/mol
5. OC=C=CCCl; energy change -6 kJ/mol
6. C#C/C=C\Cl.O; energy change 42 kJ/mol
7. C#C/C=C/Cl.O; energy change 43 kJ/mol
8. OC1C/C1=C\Cl; energy change 25 kJ/mol
9. C=C1OC1CCl; energy change 13 kJ/mol
10. C#C.O=CCCl; energy change 75 kJ/mol
11. C#CC=O.CCl; energy change 71 kJ/mol